Computed reactions and their energies (gas phase, electronic energies; closed-shell steps only; ±0.6 kcal/mol)

From C/N=C1\CC=COC1
- CN1[C@@H]2C=COC[C@@H]21: reaction energy +17 kcal/mol
- C=NC(=C)CCC=O: reaction energy +3 kcal/mol